Isomers by computed energy, kcal/mol (gas phase, no zero-point energy; best shapes found; from a machine-learned potential)

CC1(C)CC=[O+]C1  0.0
CC(C)CC1=[O+]C1  39.1 ± 0.3
C[C+](C)CC1CO1  39.2 ± 0.3
CC(C)[C@H]1[C@H]2C[O+]12  55.1 ± 0.3

NN(COC=O)C(=O)O  0.0
NN1COC(O)OC1=O  11.8 ± 0.6
NN(CO)C(=O)OC=O  12.3 ± 0.6
[NH3+]N1[CH-]OC(O)OC1=O  81.8 ± 0.7

F[C@H]1N[C@H]1OCBr  0.0
FCN[C]OCBr  4.7 ± 0.5
NC(F)/C=[O+]/[CH-]Br  32.5 ± 0.5

CC(F)P(C)Cl  0.0
CP(C)(F)=CCl  10.9 ± 0.4
CP(C)C(F)Cl  18.3 ± 0.4

CC(=C=O)/C(=C/S)C(N)=O  0.0
COC#C/C(=C/S)C(N)=O  36.3 ± 0.7
COC#C/C(C=S)=C(\N)O  38.1 ± 0.7
COC#C/C(=C/S)C(=N)O  52.1 ± 0.7

C=C1CC(=C)C(C)=N1  0.0
C=C1C(C)=NC12CC2  38.6 ± 0.6
C#C/C(C)=N\C1CC1  46.7 ± 0.6
C=C/C(C)=N\C1=CC1  58.4 ± 0.6
C=C=C(C)N=C1CC1  60.9 ± 0.6